Isomers, calculated energies in kJ/mol (gas phase, no zero-point energy; best shapes found)

COP(=O)(OC)OCCSC  0
COP1(OC)(SC)OCCO1  127 ± 3
COP1(O)(OCCSC)CO1  202 ± 3

CC(=O)C1=C(C)CC=N1  0
C=C1CCN=C1C(C)=O  19 ± 3
C=C1CC=N/C1=C(\C)O  50 ± 3
C=C1CC=[NH+]/C1=C(\C)[O-]  112 ± 3
C=C=C(/N=C\C)C(C)=O  158 ± 3
C=NC(C(C)=O)=C1CC1  188 ± 3

O=C=NC1=NCCC1=O  0
O=C=NC1=C(O)CC=N1  52 ± 3
O=C/N=C1\N=CCC1=O  101 ± 3
O=C=CC/N=C/N=C=O  116 ± 3
C/C=N\C(=C=O)N=C=O  157 ± 3
O=C1CC=NC12N=C2O  199 ± 3

C/P=C/C=C/F  0
CP1C=CC1F  4 ± 2
CP1=CCC=1F  253 ± 9

CC(=C=CO)C=O  0
CC1(C=C=O)CO1  6 ± 1
CC(=C=C=O)CO  10 ± 1
CC(C#CO)C=O  55 ± 1
CC1=C=C(O)OC1  63 ± 1
C=C(C#CO)CO  93 ± 1
CC1(C#CO)CO1  138 ± 1

C=C/C(S)=C(\C)Cl  0
CC1(Cl)CCC1=S  4 ± 2
CC1(Cl)CC=C1S  19 ± 2

N=C1ONC2(P)C=CNN=C12  0
N#CC1=NNC=CC1(P)NO  1 ± 3
ONC12C=CNN=C1[C]NP2  107 ± 3
N#C[C@@H]1N=[NH+][CH-][C@H]2N(O)[C@@]12P  169 ± 3

CC1=CC(=O)C(C)=NC1  0
C=N/C(C)=C(/O)C#CC  219 ± 3
CC1=C=C(O)C(C)=NC1  221 ± 3

C=C1C=C(C)CC1  0
C#CCCC(=C)C  150 ± 1
CC1(C)C=C=CC1  280 ± 8

FCCC1=C(C=S)CN1  0
FC/C=C1\NC\C1=C\S  24 ± 3
FC[C@@H]1[C@@H]2/C(=C\S)CN12  100 ± 3
FC/C=C1\[NH2+]C\C1=C\[S-]  121 ± 3